Calculated barriers (gas phase, no zero-point energy; relative to the pair in contact)

reactant: CC(=O)[O-:3].Fc1ccc([CH2:1][Br:2])cc1
product: CC(=O)[O:3][CH2:1]c1ccc(F)cc1.[Br-:2]
bonds: broken C1–Br2; formed C1–O3
barrier: 10.4 ± 1.0 kcal/mol

reactant: CC(=O)[O-:3].Fc1cc[c:2]([CH2:1]Br)cc1
product: Br[CH2-:1].CC(=O)[O:3][c:2]1ccc(F)cc1
bonds: broken C1–C2; formed C2–O3
barrier: 77.1 ± 0.9 kcal/mol

reactant: C[C:3]([O-])=[O:4].Fc1ccc([CH2:1]Br)[cH:2]c1
product: C[C@H:3]([O-])[O:4][C@@H:2]1C=C(F)C=C/C1=[CH:1]\Br
bonds: broken C1–H5; formed C2–O4, H5–C3
barrier: 83.2 ± 1.0 kcal/mol

reactant: CC(=O)[O-:3].Cc1ccc([CH2:1][Br:2])cc1
product: CC(=O)[O:3][CH2:1]c1ccc(C)cc1.[Br-:2]
bonds: broken C1–Br2; formed C1–O3
barrier: 11.8 ± 1.0 kcal/mol

reactant: CC(=O)[O-:4].Cc1ccc([CH2:1][Br:2])[cH:3]c1
product: CC(=O)[O:4][CH:3]1C=C(C)C=CC1=[CH2:1].[Br-:2]
bonds: broken C1–Br2; formed C3–O4
barrier: 27.0 ± 1.0 kcal/mol

reactant: BrCc1cc[c:1]([CH3:2])cc1.CC(=O)[O-:3]
product: BrCc1cc[c-:1]cc1.CC(=O)[O:3][CH3:2]
bonds: broken C1–C2; formed C2–O3
barrier: 110.5 ± 0.9 kcal/mol

reactant: C#C[CH2:1][Br:2].CC(=O)[O-:3]
product: C#C[CH2:1][O:3]C(C)=O.[Br-:2]
bonds: broken C1–Br2; formed C1–O3
barrier: 10.4 ± 0.7 kcal/mol

reactant: C([CH2:1][Br:2])#[CH:3].CC([O-])=[O:4]
product: CC(=O)[O:4][CH:3]=C=[CH2:1].[Br-:2]
bonds: broken C1–Br2; formed C3–O4
barrier: 21.2 ± 0.7 kcal/mol

reactant: CC([O-])=[O:2].O=[N+]([O-])[CH2:1]Br
product: CC(=O)[OH:2].[O-][N+]([O-])=[CH:1]Br
bonds: broken C1–H3; formed H3–O2
barrier: 8.4 ± 0.6 kcal/mol

reactant: CC(=O)[O-:3].O=[N+]([O-])[CH2:1][Br:2]
product: CC(=O)[O:3][CH2:1][N+](=O)[O-].[Br-:2]
bonds: broken C1–Br2; formed C1–O3
barrier: 10.0 ± 0.8 kcal/mol

reactant: CC(=O)[O-:3].O=[N+:2]([O-])[CH2:1]Br
product: CC(=O)[O:3][CH2:1]Br.O=[N:2][O-]
bonds: broken C1–N2; formed C1–O3
barrier: 29.2 ± 0.6 kcal/mol

reactant: CC(=O)[O-:3].C[Si](C)(C)[CH2:1][Br:2]
product: CC(=O)[O:3][CH2:1][Si](C)(C)C.[Br-:2]
bonds: broken C1–Br2; formed C1–O3
barrier: 9.1 ± 0.8 kcal/mol

reactant: C1OC1[CH2:1][Br:2].CC(=O)[O-:3]
product: CC(=O)[O:3][CH2:1]C1CO1.[Br-:2]
bonds: broken C1–Br2; formed C1–O3
barrier: 14.3 ± 0.8 kcal/mol

reactant: BrCC1[CH2:1][O:2]1.CC(=O)[O-:3]
product: CC(=O)[O:3][CH2:1]C(CBr)[O-:2]
bonds: broken C1–O2; formed C1–O3
barrier: 18.6 ± 0.6 kcal/mol

reactant: BrC[CH:1]1C[O:2]1.CC(=O)[O-:3]
product: CC(=O)[O:3][CH:1](CBr)C[O-:2]
bonds: broken C1–O2; formed C1–O3
barrier: 24.5 ± 0.7 kcal/mol

reactant: CC(=O)[O-:5].O1[CH:3]([CH2:1][Br:2])[CH2:4]1
product: CC(=O)[O:5][CH2:4]O[CH:3]=[CH2:1].[Br-:2]
bonds: broken C1–Br2, C3–C4; formed C4–O5
barrier: 54.2 ± 0.8 kcal/mol

reactant: CC(=O)[O-:6].[CH2:1]([Br:2])[CH:3]1[CH2:4][O:5]1
product: CC(=O)[OH:6].[Br-:2].[CH2:1]=[CH:3][CH:4]=[O:5]
bonds: broken C1–Br2, C3–O5, C4–H7; formed H7–O6
barrier: 54.4 ± 2.1 kcal/mol